Calculated reactions (electronic energies, gas phase; relative to separate molecules; closed-shell steps only)

C=CC/C=C/B(O)O
1. C=C[C@@H]1C[C@@H]1B(O)O; barrier 62 ± 1 kcal/mol
2. C=CCC=C.O=BO; barrier 66 ± 1 kcal/mol
3. C#C.C=CCB(O)O; barrier 72 ± 1 kcal/mol  (loss of acetylene)
4. CC1C/C1=C\B(O)O; barrier 80 ± 1 kcal/mol
5. C=C1CC1CB(O)O; barrier 83 ± 1 kcal/mol
6. OB(O)CC1C=CC1; barrier 98 ± 1 kcal/mol
7. CC1CC=C1B(O)O; barrier 100 ± 1 kcal/mol

---

C#CC(C)CCOCO
1. C=C=CC.C=COCO; barrier 58 ± 1 kcal/mol

---

N#CCN1COC1
1. C=NCC#N.C=O; barrier 42 ± 1 kcal/mol  (retro-[2+2] cycloaddition)
2. [C]1CN2COC2N1; barrier 76 ± 1 kcal/mol
3. N=C1CN2COC12; barrier 101 ± 1 kcal/mol

---

CC(=O)O/C=C/B(O)O
1. C=C=O.O/C=C/B(O)O; barrier 70 ± 1 kcal/mol  (loss of ketene)
2. CC(=O)OCC1OB1O; barrier 78 ± 1 kcal/mol

---

O=CON1CCC1C=S
1. O=CO.S=CC1=NCC1; barrier 39 ± 1 kcal/mol  (loss of formic acid)
2. O=CO.S=CC1CC=N1; barrier 44 ± 1 kcal/mol  (loss of formic acid)
3. O=CON1C=CSCC1; barrier 55 ± 2 kcal/mol  ([1,3] shift of a group)

---

F[C@@H]1OO[C@H]1Cl
1. O=CCl.O=CF; barrier 28 ± 2 kcal/mol  (retro-[2+2] cycloaddition)

---

COS(C)(=O)=O.CS
1. COS(C)(=O)(O)SC; barrier 43 ± 1 kcal/mol  (addition)
2. CO.CSS(C)(=O)=O; barrier 62 ± 1 kcal/mol
3. COS(C)(=O)(O)CS; barrier 78 ± 1 kcal/mol  (addition)

---

Oc1cc(C2CC2)ccn1
1. O=c1cc(C2CC2)cc[nH]1; barrier 38 ± 1 kcal/mol  (hydrogen shift)
2. C=CCc1ccnc(O)c1; barrier 64 ± 2 kcal/mol
3. O=C1CC(C2CC2)=CC=N1; barrier 74 ± 1 kcal/mol  ([1,3] hydrogen shift)
4. C=C/C=C1/C=C(O)N=CC1; barrier 87 ± 1 kcal/mol